Calculated start, saddle point and product (gas phase, electronic energies; ±0.5 kcal/mol)

N/C(=C\F)C(=O)F → N=C1[C@H](F)[C@@]1(O)F

10
reactant, positions in Å
N 0.18 -0.83 -1.08
C 0.03 0.06 -0.03
C 1.03 0.73 0.56
F 2.29 0.49 0.17
C -1.35 0.28 0.41
O -2.30 -0.30 0.01
F -1.46 1.23 1.35
H 1.10 -1.24 -1.16
H -0.57 -1.49 -1.17
H 0.93 1.46 1.34

10
transition state, 67.9 kcal/mol above the reactant
N 0.20 -0.38 -1.58
C 0.14 0.34 -0.51
C 0.96 0.54 0.63
F 2.11 -0.14 0.74
C -0.94 0.21 0.43
O -1.73 -0.84 0.42
F -1.45 1.19 1.14
H 1.17 -0.55 -1.84
H -1.46 -1.37 -0.35
H 0.88 1.38 1.30

10
product, 56.6 kcal/mol relative to the reactant
N 0.35 0.11 -1.91
C 0.21 0.26 -0.67
C 0.76 0.37 0.71
F 1.58 -0.58 1.22
C -0.72 0.10 0.47
O -1.21 -1.13 0.77
F -1.56 1.12 0.80
H 1.33 0.16 -2.17
H -1.81 -1.41 0.07
H 0.97 1.37 1.09

Changing bonds at start, saddle and product (Å; atoms numbered as listed): N1–H9 1.01, 2.29, 3.29; C3–C5 2.43, 1.95, 1.52; O6–H9 2.40, 0.97, 0.96